Cycloaddition: 6 computed examples (electronic energies, gas phase; relative to separate molecules; from a machine-learned potential, ±0.04 eV)

barrier in eV
COCc1ccc(OC)cc1.O=[O+][O-] | COCC1=CC=C(OC)[C@H]2OOO[C@@H]12 | 0.47
COCOc1ccccc1.O=[O+][O-] | COCO[C@]12C=CC=C[C@H]1OOO2 | 0.69
C#[N+][O-].COCc1ccncc1 | COCC1=CC2ON=CN2C=C1 | 0.70
C#[N+][O-].COCc1ccccc1 | COCC1=C[C@H]2ON=C[C@H]2C=C1 | 0.93
C=[N+](C)[O-].COCc1ccccc1 | COC[C@]12C=CC=C[C@H]1ON(C)C2 | 1.13
C=[N+](C)[O-].COCc1ccc(C)cc1 | COCC1=C[C@H]2ON(C)C[C@@]2(C)C=C1 | 1.20